Easiest reactions found, calculated (gas phase, no zero-point energy; reactants and products apart; closed-shell steps only)

From CCC1=CC1=O.CN1PC1=C=S
* CCC(C=C=O)P1C(=C=S)N1C, Ea = 28.5 ± 0.8 kcal/mol, ΔE = -49.4 ± 0.8 kcal/mol

* * *

From NCC(=C=C(N)C1CO1)PN
* NC/C(=C/C(N)=C\C=O)PN, Ea = 48.7 ± 0.8 kcal/mol, ΔE = -41.2 ± 0.8 kcal/mol
* NCC1=C([C@@H](N)[C@@H]2CO2)P1N, Ea = 51.0 ± 0.8 kcal/mol, ΔE = -4.7 ± 0.8 kcal/mol
* CC(=O)C(N)=C=C(CN)PN, Ea = 63.4 ± 2.2 kcal/mol, ΔE = -32.8 ± 0.8 kcal/mol
* NCC1=C[C@@](N)([C@H]2CO2)NP1, Ea = 82.8 ± 0.8 kcal/mol, ΔE = -23.9 ± 0.8 kcal/mol

* * *

From C=C([SiH2]O)N(C)CCC
* CCC/[N+](C)=C(\C)[SiH2][O-], Ea = 40.2 ± 0.6 kcal/mol, ΔE = 19.8 ± 0.6 kcal/mol  ([1,4] hydrogen shift)
* C/N=C(\C)[SiH2]O.C=CC, Ea = 60.0 ± 0.7 kcal/mol, ΔE = 17.1 ± 0.6 kcal/mol  (loss of propene)
* C[C@@H]1C[C@H]([SiH2]O)N(C)C1, Ea = 102.5 ± 0.6 kcal/mol, ΔE = -11.8 ± 0.6 kcal/mol

* * *

From C=NOCBr
* Br.C#N.C=O, Ea = 42.6 ± 0.4 kcal/mol, ΔE = -9.4 ± 0.4 kcal/mol
* C#N.OCBr, Ea = 55.2 ± 0.4 kcal/mol, ΔE = -25.7 ± 0.4 kcal/mol  (loss of hydrogen cyanide)
* C=NBr.C=O, Ea = 59.4 ± 2.0 kcal/mol, ΔE = 6.3 ± 0.3 kcal/mol  (loss of formaldehyde)
* BrCN1CO1, Ea = 63.3 ± 0.4 kcal/mol, ΔE = 15.1 ± 0.3 kcal/mol